Calculated reactions (gas phase, electronic energies; closed-shell steps only; machine-learned potential, ±0.8 kcal/mol)

O=C(O)[C@H]1C=C[C@@H](CF)C=C1

| product | barrier (kcal/mol) | kind |
|---|---|---|
| FCC1C=CC=CC1.O=C=O | 45.5 | loss of carbon dioxide |
| O=C(O)C1=C[C@H]2[C@@H](C1)[C@H]2CF | 58.6 |  |
| C=C1C=CC(C(=O)O)C=C1.F | 59.0 | loss of hydrogen fluoride |
| O=C(O)[C@@H]1[C@@H]2C=C(CF)C[C@@H]21 | 63.8 |  |
| FCC1C=CCC=C1.O=C=O | 73.4 | loss of carbon dioxide |
| O=C1O[C@@H]2C[C@H]1C=C[C@@H]2CF | 73.8 |  |

Cc1ccc(C2C=CCC=C2)cc1

| product | barrier (kcal/mol) | kind |
|---|---|---|
| Cc1ccc(C2=C[C@@H]3C[C@@H]3C2)cc1 | 65.0 |  |
| CC1=C[C@@H]2C3=C[C@H]1[C@H]1CC=C[C@@H]3[C@H]12 | 86.3 |  |